Calculated reactions, lowest barriers found (gas phase, electronic energies; products apart; ±0.3 kcal/mol)

product, barrier, reaction energy (kcal/mol)

C=C/C(C)=C\COC
C/C=C(C)\C=C/OC	39.9	-3.4
COCC1CC=C1C	48.4	7.0
C=CC(C)C=C.C=O	51.6	14.3
COC1CC=C(C)C1	69.0	-17.9
C=C=C(C)C=C.CO	73.0	25.8